Easiest reactions found, calculated (gas phase, no zero-point energy; products apart)

product, reaction energy, barrier (kcal/mol)

From C=CSC(=C)/C(O)=C/C
C=C=C(O)C(C)CC=S	15.0 ± 0.6	33.6 ± 0.6  ([3,3] sigmatropic shift)
C=C1S[C@@H](C)[C@@H](C)C1=O	-33.1 ± 0.6	40.4 ± 0.6
C=CCC(=S)/C(O)=C/C	-10.0 ± 0.6	55.7 ± 2.1  ([1,3] shift of a group)
C=C1SC(C)O/C1=C\C	-14.3 ± 0.6	55.7 ± 0.6
C#C/C(O)=C/C.CC=S	35.5 ± 0.6	63.1 ± 0.7